Computed reactions and barriers (gas phase, electronic energies; relative to separate molecules; machine-learned potential, ±0.6 kcal/mol)

reactant: N[C:1](CC1CC1)=[O:2].[OH2:3]
product: N[C:1](CC1CC1)([OH:2])[OH:3]
bonds: broken O3-H4; formed C1-O3, O2-H4
barrier: 42 kcal/mol
reaction energy: 4 kcal/mol

* * *

reactant: C=C(C)N[C:1](C)=[O:2].[OH2:3]
product: C=C(C)N[C:1](C)([OH:2])[OH:3]
bonds: broken O3-H4; formed C1-O3, O2-H4
barrier: 42 kcal/mol
reaction energy: 3 kcal/mol

reactant: CC(=O)N[C:1](C)=[CH2:2].[OH2:3]
product: CC(=O)N[C:1](C)([CH3:2])[OH:3]
bonds: broken O3-H4; formed C1-O3, C2-H4
barrier: 49 kcal/mol
reaction energy: -20 kcal/mol

reactant: CC(=O)N[C:1](C)=[CH2:2].[OH2:3]
product: CC(=O)N[CH:1](C)[CH2:2][OH:3]
bonds: broken O3-H4; formed C1-H4, C2-O3
barrier: 57 kcal/mol
reaction energy: -12 kcal/mol

* * *

reactant: C[C:1](NCC#N)=[O:2].[OH2:3]
product: C[C:1](NCC#N)([OH:2])[OH:3]
bonds: broken O3-H4; formed C1-O3, O2-H4
barrier: 40 kcal/mol
reaction energy: 4 kcal/mol

reactant: CC(=O)NC[C:1]#[N:2].[OH2:3]
product: CC(=O)NC[C:1](=[NH:2])[OH:3]
bonds: broken O3-H4; formed C1-O3, N2-H4
barrier: 53 kcal/mol
reaction energy: -15 kcal/mol